Loss of ammonia, calculated (electronic energies, gas phase; products apart; closed-shell steps only; machine-learned potential, ±2 kJ/mol)

reaction energy, barrier in kJ/mol
- COC1C=C(C)CN1N → COC1C=C(C)C=N1.N: -57, 261
- CC(N)(O)C#CO → CC(=O)C#CO.N: 19, 170
- CCPC(N)OCS → CC/P=C\OCS.N: 64, 236
- CC(=O)C(N)(N)/N=C/F → CC(=O)C(=N)/N=C/F.N: 54, 209
- C/C(F)=C/CC(=N)N → C/C(F)=C/CC#N.N: 43, 275
- N[C@@H]1CO[C@](Cl)(C=O)C1 → N.O=CC1(Cl)C=CCO1: 66, 262
- CC(N)/C(N)=C(\O)F → C=C/C(N)=C(\O)F.N: 71, 310